Easiest reactions found, calculated (electronic energies, gas phase; relative to separate molecules; products apart, ions in contact; closed-shell steps only; machine-learned potential)

Reactions of C[C@@H]1C=C(Cl)[C@](C)(F)CC1

| product | reaction energy (kcal/mol) | barrier (kcal/mol) |
|---|---|---|
| CC1=CCC(C)C=C1Cl.F | 13.8 ± 0.7 | 57.3 ± 0.7 |
| C.CC1=CC(Cl)=C(F)CC1 | 22.1 ± 0.7 | 84.2 ± 0.7 |
| C[C@H]1CC[C@]2(F)C[C@]2(Cl)C1 | 15.9 ± 0.7 | 87.1 ± 2.1 |
| C[C@H]1C[C@@H]2[C@](Cl)(C1)[C@]2(C)F | 16.7 ± 0.7 | 88.1 ± 2.1 |
| C=C[C@@](C)(F)[C@@H](Cl)/C=C/C | 24.3 ± 0.7 | 91.8 ± 2.1 |
| C[C@H]1C[C@H]2[C@@H]1[C@@H](Cl)[C@]2(C)F | 28.4 ± 0.7 | 95.4 ± 2.1 |

Reactions of C=C=C(Cl)CO.FC1CC(Cl)=N1

| product | reaction energy (kcal/mol) | barrier (kcal/mol) |
|---|---|---|
| C#C[C@@](Cl)(CO)N1[C@H](F)C[C@H]1Cl | -19.2 ± 0.8 | 35.2 ± 0.9 |
| C=C=C(Cl)COC1=NC(F)C1.Cl | -9.9 ± 0.8 | 36.3 ± 0.9 |
| C=C(F)[C@@](Cl)(CO)[C@@]1(Cl)CC=N1 | -32.5 ± 0.8 | 69.2 ± 0.8 |

Reactions of N#COC1=NNCC1

| product | reaction energy (kcal/mol) | barrier (kcal/mol) |
|---|---|---|
| N#CN1NCCC1=O | -18.9 ± 0.6 | 47.9 ± 0.6 |
| N#COC1=CC[NH2+][N-]1 | 36.3 ± 0.6 | 58.6 ± 0.6 |
| C=[NH+][N-]C(=C)OC#N | 32.9 ± 0.6 | 61.1 ± 0.6 |
| O=C=NC1=NNCC1 | -30.1 ± 0.6 | 64.7 ± 0.6 |
| O=C1CCN=N1.[C-]#[NH+] | 12.6 ± 0.6 | 79.0 ± 0.6 |
| N#COC1CCN=N1 | 1.9 ± 0.6 | 109.4 ± 2.1 |

Reactions of C=C(C)C1C=C1C(C)=O

| product | reaction energy (kcal/mol) | barrier (kcal/mol) |
|---|---|---|
| CC1=C=CC=C(C)CO1 | -3.2 ± 0.4 | 27.4 ± 0.4 |
| C=C1C[C@@](C)(O)C2=C[C@H]12 | 13.6 ± 0.4 | 61.3 ± 0.4 |
| C=C(O)C1=CC1C(=C)C | 9.7 ± 0.4 | 70.4 ± 0.4 |

Reactions of NC(=O)CC(=O)C([O-])CCl

| product | reaction energy (kcal/mol) | barrier (kcal/mol) |
|---|---|---|
| N=C([O-])CC(=O)C(O)CCl | -0.6 ± 0.7 | 0.9 ± 0.7 |
| N/C([O-])=C\C(=O)C(O)CCl | -9.5 ± 0.7 | 18.6 ± 0.7 |
| NC(=O)CC(=O)C(O)[CH-]Cl | 30.9 ± 0.7 | 44.6 ± 0.7 |
| CCl.N=C([O-])CC(=O)C=O | 24.0 ± 0.7 | 46.4 ± 0.7 |

Reactions of C[C@@H]1CN[C@@](Br)(C(=O)Cl)O1

| product | reaction energy (kcal/mol) | barrier (kcal/mol) |
|---|---|---|
| Br.CC1CN=C(C(=O)Cl)O1 | 10.8 ± 0.7 | 14.4 ± 0.7 |
| CC1CN=C(Br)O1.Cl.[C-]#[O+] | 17.3 ± 0.7 | 34.4 ± 0.7 |
| CC(O)C/N=C(\Br)C(=O)Cl | 9.0 ± 0.7 | 72.5 ± 0.7 |
| CC(C=N)O/C(Br)=C(\O)Cl | 29.6 ± 0.7 | 85.6 ± 0.7 |

Reactions of CC(C)CC(=O)C([O-])C(=O)O

| product | reaction energy (kcal/mol) | barrier (kcal/mol) |
|---|---|---|
| CC(C)/C=C(\[O-])C(O)C(=O)O | -9.3 ± 0.5 | 16.2 ± 0.5 |
| C=C([O-])C(O)C(=O)O.C=CC | 19.8 ± 0.5 | 45.8 ± 0.5 |

Reactions of CC1CCN1C#CON

| product | reaction energy (kcal/mol) | barrier (kcal/mol) |
|---|---|---|
| C=CCCN=C=CON | -20.0 ± 0.6 | 34.7 ± 0.6 |

Reactions of O=C(C[O-])COc1ccccc1

| product | reaction energy (kcal/mol) | barrier (kcal/mol) |
|---|---|---|
| [O-]/C(=C\Oc1ccccc1)CO | -10.4 ± 0.5 | 16.3 ± 0.5 |
| O=C1COC1.[O-]c1ccccc1 | 5.4 ± 0.5 | 27.0 ± 0.5 |
| [CH2-]OC(=O)COc1ccccc1 | 24.9 ± 0.5 | 34.9 ± 0.5 |
| [O-]/C(=C/O)COc1ccccc1 | 0.1 ± 0.5 | 42.1 ± 0.5 |
| O=C1CO1.[CH2-]Oc1ccccc1 | 59.3 ± 0.5 | 67.4 ± 0.5 |

Reactions of C[C@@]1(Br)[C@@H](Cl)C(=S)[C@H]2ON21

| product | reaction energy (kcal/mol) | barrier (kcal/mol) |
|---|---|---|
| Br.CC1=C(Cl)C(=S)C2ON12 | 13.3 ± 0.7 | 51.7 ± 0.7 |
| CC1=NO[C@@H]2S[C@]2(Br)[C@@H]1Cl | -10.4 ± 0.7 | 54.2 ± 0.7 |
| CC1=NOC=C(SBr)C1Cl | -18.8 ± 0.7 | 54.5 ± 0.7 |
| Br.C=C1[C@@H](Cl)C(=S)[C@H]2ON12 | 23.0 ± 0.7 | 55.1 ± 0.7 |
| C=C(Br)N1OC1/C(S)=C/Cl | 23.4 ± 0.7 | 62.0 ± 0.8 |
| C[C@@]1(Br)C(Cl)=C(S)[C@H]2ON21 | -1.5 ± 0.7 | 65.7 ± 0.7 |

Reactions of CC1=C(N)SC1

| product | reaction energy (kcal/mol) | barrier (kcal/mol) |
|---|---|---|
| C=C(C)C(N)=S | -15.4 ± 0.4 | 23.2 ± 0.4 |
| CC(=C=[NH2+])C[S-] | 44.2 ± 0.4 | 55.2 ± 0.4 |
| CC1CSC1=N | -9.8 ± 0.4 | 77.2 ± 0.4 |

Reactions of CCB(N=C1CCC1)NC

| product | reaction energy (kcal/mol) | barrier (kcal/mol) |
|---|---|---|
| CCB(CCCC#N)NC | -6.4 ± 0.7 | 51.2 ± 0.7 |
| CC.CN=BN=C1CCC1 | 35.5 ± 0.7 | 83.2 ± 0.7 |